[1,5] hydrogen shift: 10 computed examples (electronic energies, gas phase; closed-shell steps only; from a machine-learned potential)

(barrier; kcal/mol)
- CC(C)=C1OC[SiH2]OC1=O → C=C(C)C1=C(O)O[SiH2]CO1: 39.8 ± 0.7
- C=C=CC1=C(O)C1Cl → C=C/C=C1/C(=O)C1Cl: 51.1 ± 0.6
- CCC1=CCC(C)(NC)C1=O → CCC1=C(O)C(C)(NC)C=C1: 100.6 ± 0.8
- C1=NC=C2CC12 → C1=NCC2C=C12: 58.1 ± 0.5
- C=C=C(C(=S)SCC)C1CC1 → C#C/C(=C(\S)SCC)C1CC1: 38.0 ± 0.8
- CCC(CC)=NN=S → C/C=C(CC)\N=N/S: 30.7 ± 0.6
- C=CCC#CC1=NOC(C)O1 → C=CC=C=C=C1NOC(C)O1: 63.5 ± 0.8
- CC(=O)OC(C)=C1C=CC(=[NH2+])C=C1 → C=C(OC(C)=[OH+])c1ccc(N)cc1: 30.8 ± 0.9
- CC(N)=C=CO → CC([NH3+])=C=C[O-]: 37.3 ± 0.4
- C=C=C1C=NC(O)C1 → C=CC1=CN=C(O)C1: 65.6 ± 0.6